Calculated start, saddle point and product (electronic energies, gas phase; from a machine-learned potential, ±2 kJ/mol)

FC1(C2C=NO2)CC1 → O=N/C=C/C1(F)CC1 (ring opening)

Reactant (Å):
F 1.39 1.09 1.21
C 0.63 0.31 0.37
C -0.64 0.99 0.01
C -1.60 0.28 -0.88
N -2.50 0.20 0.04
O -1.69 0.86 1.02
C 1.39 -0.51 -0.62
C 0.71 -1.15 0.57
H -0.47 2.04 -0.22
H -1.67 -0.07 -1.89
H 2.46 -0.41 -0.59
H 0.96 -0.66 -1.60
H -0.18 -1.73 0.42
H 1.36 -1.48 1.38

Transition state (Å), 126 kJ/mol above it:
F 1.64 1.24 0.79
C 0.75 0.36 0.24
C -0.58 0.89 0.06
C -1.55 0.36 -0.85
N -2.71 0.47 -0.27
O -2.42 0.64 1.00
C 1.34 -0.65 -0.72
C 0.94 -1.08 0.65
H -0.77 1.87 0.47
H -1.40 0.02 -1.87
H 2.40 -0.50 -0.90
H 0.75 -0.95 -1.56
H 0.04 -1.66 0.77
H 1.72 -1.24 1.38

Product (Å), at 15 kJ/mol:
F 1.69 1.23 0.66
C 0.82 0.28 0.20
C -0.57 0.73 0.27
C -1.54 0.39 -0.58
N -2.89 0.90 -0.46
O -3.19 1.25 0.67
C 1.35 -0.62 -0.86
C 1.19 -1.13 0.56
H -0.83 1.38 1.11
H -1.39 -0.17 -1.49
H 2.36 -0.40 -1.18
H 0.68 -0.98 -1.62
H 0.39 -1.82 0.77
H 2.09 -1.24 1.15

Changing bonds at start, saddle and product (Å; atoms numbered as listed): C3–O6 1.47, 2.08, 2.69